Easiest reactions found, calculated (electronic energies, gas phase; reactants and products apart; closed-shell steps only)

**C#COC=C**
* C#C.C=C=O, activation energy 45.0 ± 0.2 kcal/mol, ΔE -2.6 ± 0.3 kcal/mol  (loss of acetylene)
**C[C@@]12CC[C@@H](COC1)N2N**
* CC1(C)CCC(C=O)N1N, activation energy 87.4 ± 2.1 kcal/mol, ΔE -1.8 ± 0.7 kcal/mol
* C[C@@]12CC[C@@H]([CH-][OH+]C1)N2N, activation energy 88.5 ± 0.7 kcal/mol, ΔE 80.1 ± 0.7 kcal/mol  ([1,2] hydrogen shift)
* C[C@H]1CC[C@H](N=N)COC1, activation energy 104.5 ± 0.7 kcal/mol, ΔE 11.5 ± 0.7 kcal/mol
**C[C@@H]1N[C@@H](N)C(NN)=C1C[SiH3]**
* CC(N)/C(C[SiH3])=C(\C=N)NN, activation energy 54.4 ± 0.8 kcal/mol, ΔE 10.7 ± 0.8 kcal/mol
* C[C@H]1[C@@H](C[SiH3])[C@@]2(NN)[C@H](N)N12, activation energy 74.2 ± 0.8 kcal/mol, ΔE 31.4 ± 0.8 kcal/mol
**C=C(N)COP.C[C@@H]1C[C@]1(C)P**
* C[C@@H]1C[C@]1(C)PC[C@@H](N)COP, activation energy 49.9 ± 0.8 kcal/mol, ΔE -19.2 ± 0.8 kcal/mol  (addition)
* C=C(COP)N[C@H](C)C[C@H](C)P, activation energy 79.4 ± 0.9 kcal/mol, ΔE -21.1 ± 0.8 kcal/mol
**N=C[C@@H](O)/C=N/[C@H](O)F**
* F.N=CC(O)/C=N/C=O, activation energy 40.8 ± 0.6 kcal/mol, ΔE 9.1 ± 0.6 kcal/mol  (loss of hydrogen fluoride)
* N=CC(O)C=N.O=CF, activation energy 48.5 ± 0.6 kcal/mol, ΔE 9.4 ± 0.6 kcal/mol
* N=CC=O.[C-]#[N+]C(O)F.[H][H], activation energy 91.4 ± 0.6 kcal/mol, ΔE 59.6 ± 0.6 kcal/mol
* C=NC(O)F.N=CC=O, activation energy 106.1 ± 0.6 kcal/mol, ΔE 21.8 ± 0.6 kcal/mol
**CCC#CC(O)N(O)CC**
* CC=C=[C-]C(O)[NH+](O)CC, activation energy 60.5 ± 0.7 kcal/mol, ΔE 45.5 ± 0.7 kcal/mol  ([1,5] hydrogen shift)
* CC/C=C1/ON(CC)C1O, activation energy 74.0 ± 0.7 kcal/mol, ΔE -9.8 ± 0.7 kcal/mol
* CC/C=C1/OC1N(O)CC, activation energy 74.8 ± 0.7 kcal/mol, ΔE 7.8 ± 0.7 kcal/mol
* CCC1=CC(O)N(CC)O1, activation energy 77.2 ± 0.7 kcal/mol, ΔE -29.6 ± 0.7 kcal/mol
**C=C(CN)/C(C)=C\O**
* C/C(C=O)=C(/C)CN, activation energy 24.3 ± 0.6 kcal/mol, ΔE -7.8 ± 0.6 kcal/mol  ([1,5] hydrogen shift)
* C/C(C=O)=C(\C)CN, activation energy 54.1 ± 0.6 kcal/mol, ΔE -7.9 ± 0.6 kcal/mol  ([1,5] hydrogen shift)
* C=C=C(C)CO.C=N, activation energy 68.2 ± 0.6 kcal/mol, ΔE 39.5 ± 0.6 kcal/mol
* C/C(=C/O)C1(C)CN1, activation energy 74.2 ± 0.6 kcal/mol, ΔE 4.1 ± 0.6 kcal/mol
**CC(C)[C@@H]1C(=O)NC(=O)[C@@H]1CF**
* CC(C)[C@@H]1C(=O)N=C(O)[C@@H]1CF, activation energy 56.6 ± 0.9 kcal/mol, ΔE 16.7 ± 0.8 kcal/mol  ([1,3] hydrogen shift)
* CC(C)C(CCF)C(=O)N=C=O, activation energy 110.7 ± 0.8 kcal/mol, ΔE 16.6 ± 0.8 kcal/mol
* CC(C)CC(CF)C(=O)N=C=O, activation energy 112.1 ± 0.8 kcal/mol, ΔE 17.5 ± 0.8 kcal/mol